Computed reactant, transition state and product (gas phase, no zero-point energy; ±0.02 eV)

C[C@@]12CC[C@@H]1[C@H]2S → C[C@H]1CC[C@@H]1C=S

Reactant (Å):
C 0.99 0.03 1.56
C 0.22 -0.12 0.29
C -0.47 -1.41 -0.14
C -1.65 -0.58 -0.73
C -0.93 0.69 -0.31
C 0.44 0.71 -0.95
S 1.29 2.26 -0.83
H 0.40 -0.30 2.41
H 1.28 1.07 1.74
H 1.90 -0.57 1.53
H -0.79 -2.01 0.71
H 0.09 -2.04 -0.83
H -1.84 -0.68 -1.80
H -2.57 -0.74 -0.19
H -1.37 1.61 0.05
H 0.56 0.20 -1.90
H 2.52 1.78 -0.61

Transition state (Å), 2.44 eV above it:
C 1.06 0.21 1.57
C 0.25 -0.09 0.37
C -0.29 -1.42 -0.14
C -1.53 -0.66 -0.68
C -0.88 0.65 -0.26
C 0.37 0.89 -1.08
S 1.19 2.51 -1.01
H 0.45 0.10 2.47
H 1.41 1.25 1.53
H 1.92 -0.46 1.66
H -0.52 -2.11 0.68
H 0.33 -1.94 -0.87
H -1.75 -0.76 -1.75
H -2.43 -0.89 -0.11
H -1.37 1.54 0.12
H 0.45 0.30 -1.98
H 1.40 0.80 -0.51

Product (Å), at -0.41 eV:
C 1.22 0.07 1.57
C 0.59 -0.33 0.26
C -0.49 -1.44 0.23
C -1.24 -0.63 -0.84
C -0.47 0.64 -0.37
C 0.01 1.58 -1.40
S -0.13 3.19 -1.36
H 0.46 0.26 2.32
H 1.83 0.96 1.46
H 1.86 -0.73 1.95
H -1.04 -1.46 1.17
H -0.17 -2.45 -0.02
H -0.93 -0.91 -1.85
H -2.32 -0.58 -0.80
H -1.01 1.17 0.41
H 0.52 1.11 -2.24
H 1.35 -0.54 -0.49

Bond lengths, start to saddle to product (Å; atoms in order): C2-C6 1.51, 1.75, 2.59; S7-H17 1.34, 1.79, 4.11; C2-H17 3.11, 1.70, 1.09